Calculated reactions, lowest barriers found (electronic energies, gas phase; reactants and products apart; closed-shell steps only; machine-learned potential)

Reactions of CC=C=C(CC)C(=O)F
1. CC#C/C(CC)=C(\O)F; Ea = 54.4 ± 0.7 kcal/mol; energy change 18.6 ± 0.6 kcal/mol  ([1,5] hydrogen shift)
2. C=CC1=C(CC)C1(O)F; Ea = 66.0 ± 0.6 kcal/mol; energy change 34.8 ± 0.6 kcal/mol
3. CC#CC(=C=O)CC.F; Ea = 66.3 ± 0.7 kcal/mol; energy change 31.2 ± 0.6 kcal/mol  (loss of hydrogen fluoride)
4. CC/C(C1=CC1)=C(/O)F; Ea = 68.3 ± 0.7 kcal/mol; energy change 39.2 ± 0.6 kcal/mol
5. C=CC#CCC.O=CF; Ea = 79.3 ± 0.6 kcal/mol; energy change 31.1 ± 0.6 kcal/mol
6. C=C.CC=C=C=C(O)F; Ea = 81.3 ± 0.6 kcal/mol; energy change 63.9 ± 0.6 kcal/mol  (loss of ethylene)

* * *

Reactions of CC(=N)/C=C/F.C[C@H]1S[C@H]1S
1. C/C(N)=C/[C@H](F)[C@@]1(S)S[C@@H]1C; Ea = 37.5 ± 0.8 kcal/mol; energy change -25.5 ± 0.8 kcal/mol  (addition)
2. C/C(N)=C/[C@@H](F)[C@]1(C)S[C@H]1S; Ea = 39.5 ± 0.8 kcal/mol; energy change -24.2 ± 0.8 kcal/mol  (addition)
3. C/C(N)=C/[C@@H](F)C[C@H]1S[C@H]1S; Ea = 45.9 ± 0.8 kcal/mol; energy change -23.8 ± 0.8 kcal/mol  (addition)

* * *

Reactions of O=S(=O)(Cl)CCc1ccccc1
1. Cl.O=S(=O)=CCc1ccccc1; Ea = 60.1 ± 0.8 kcal/mol; energy change 37.1 ± 0.8 kcal/mol  (loss of hydrogen chloride)

* * *

Reactions of C=NOCOC(N)=C=O
1. C=[N+]1OCOC(N)=C1[O-]; Ea = 5.7 ± 0.7 kcal/mol; energy change -3.9 ± 0.7 kcal/mol  (ring closure (ring of 6))
2. C=NC1(N)OCOC1=O; Ea = 49.5 ± 2.1 kcal/mol; energy change -70.9 ± 0.7 kcal/mol
3. C=NOC=O.NC#CO; Ea = 61.8 ± 0.7 kcal/mol; energy change 21.7 ± 0.6 kcal/mol

* * *

Reactions of CSSC(=S)C(N)OCS
1. CSSC([S-])(C=[NH2+])OCS; Ea = 27.8 ± 0.7 kcal/mol; energy change 17.8 ± 0.7 kcal/mol  ([1,2] shift of a group)
2. CSS[C@]1(S)SCO[C@@H]1N; Ea = 34.4 ± 0.7 kcal/mol; energy change -7.6 ± 0.7 kcal/mol
3. CSS.NC1OCSC1=S; Ea = 39.3 ± 0.7 kcal/mol; energy change 4.4 ± 0.7 kcal/mol
4. CSS/C(S)=C/N.O=CS; Ea = 40.8 ± 0.7 kcal/mol; energy change 3.3 ± 0.7 kcal/mol
5. C=S.CSSC(=S)C(N)O; Ea = 42.3 ± 0.7 kcal/mol; energy change 18.3 ± 0.7 kcal/mol
6. C=S.NC(OCS)C(=S)S; Ea = 46.8 ± 0.7 kcal/mol; energy change 31.2 ± 0.7 kcal/mol

* * *

Reactions of C[C@H](N)O[C@H](C)CCNN
1. CC(O)CCNN.CC=N; Ea = 55.6 ± 0.7 kcal/mol; energy change 14.4 ± 0.7 kcal/mol

* * *

Reactions of CCC(=C=C(O)O)N1CC1
1. CC/C(=C\C(=O)O)N1CC1; Ea = 31.5 ± 0.7 kcal/mol; energy change -45.4 ± 0.7 kcal/mol  ([1,3] hydrogen shift)
2. C=C/N=C(\C=C(O)O)CC; Ea = 43.4 ± 2.1 kcal/mol; energy change -37.1 ± 0.7 kcal/mol
3. CCC1=NCCC1=C(O)O; Ea = 44.6 ± 0.7 kcal/mol; energy change -57.1 ± 0.7 kcal/mol  ([1,3] shift of a group)
4. CCC(=C=C=O)N1CC1.O; Ea = 46.2 ± 0.7 kcal/mol; energy change 0.9 ± 0.7 kcal/mol  (loss of water)
5. C1=NC1.CCC#CC(O)O; Ea = 60.2 ± 0.7 kcal/mol; energy change 31.2 ± 0.7 kcal/mol
6. CC.O=C(O)C#CN1CC1; Ea = 68.3 ± 0.7 kcal/mol; energy change 3.5 ± 0.7 kcal/mol  (loss of ethane)

* * *

Reactions of CC1ON=C(N)CS1
1. CC1ONC(=N)CS1; Ea = 48.7 ± 0.6 kcal/mol; energy change 6.2 ± 0.6 kcal/mol  ([1,3] hydrogen shift)
2. C=C(N)N=O.CC=S; Ea = 53.9 ± 0.6 kcal/mol; energy change 44.4 ± 0.6 kcal/mol  (retro-[4+2] cycloaddition)
3. C=CO/N=C(/N)CS; Ea = 54.6 ± 0.6 kcal/mol; energy change 15.6 ± 0.6 kcal/mol
4. C=CSC/C(N)=N\O; Ea = 57.9 ± 0.6 kcal/mol; energy change 9.8 ± 0.6 kcal/mol
5. CC1[OH+][N-]C(N)=CS1; Ea = 59.7 ± 0.6 kcal/mol; energy change 55.8 ± 0.6 kcal/mol  (hydrogen shift)
6. C=CSCC(N)N=O; Ea = 68.4 ± 0.6 kcal/mol; energy change 32.5 ± 0.6 kcal/mol
7. NC1=NOCCSC1; Ea = 89.1 ± 0.6 kcal/mol; energy change 3.1 ± 0.6 kcal/mol
8. CSC(C)ON=C=N; Ea = 104.2 ± 0.6 kcal/mol; energy change 27.3 ± 0.6 kcal/mol